[1,5] shift of a group, calculated (gas phase, electronic energies; closed-shell steps only; from a machine-learned potential)

barrier, reaction energy in kcal/mol
C=[N+](C)Cc1ccncc1 → C=NCC1=CC(C)N=C[CH+]1: 89.4 ± 0.7, +46.5 ± 0.7
C=C/C(Cl)=C(/F)OC=O → O=CC/C=C(/Cl)C(=O)F: 32.1 ± 0.7, -15.3 ± 0.6
C=[N+](C)CCC(=O)O → C=NCCC(=[OH+])OC: 73.9 ± 0.6, +31.4 ± 0.6
C=[N+](C)COC(C)=O → C=NCO/C(C)=[O+]\C: 72.9 ± 0.6, +23.9 ± 0.6
CC1C(Br)=C1C#CN(C)N → CC(=C=C1C=C1Br)N(C)N: 97.6 ± 0.7, +4.3 ± 0.7
O=C=NC1=C(NO)CCCO1 → N=C1CCCO/C1=N/C(=O)O: 23.5 ± 0.8, -42.3 ± 0.8
C=C1OCCSC(S)=C1C → C/C(C(=S)S)=C1\CCCO1: 64.1 ± 2.1, -15.3 ± 0.7
CC1=NC(N)=C(N)C1(C)C → CC1=C(N)C(N)=NC1(C)C: 38.0 ± 0.7, -11.0 ± 0.7
COCC1=CN=CC1C → COCC1(C)C=CN=C1: 46.6 ± 0.6, +0.9 ± 0.6
C=[N+](C)CNC(C)=O → C=NC/[NH+]=C(/C)OC: 70.0 ± 0.6, +16.7 ± 0.6